Computed reactions, easiest found (gas phase, no zero-point energy; products apart; ±0.03 eV)

Reactant: CSC1=C(C)O[C@@H](C)[C@]1(O)S
Product: CSC1=C(C)OC(C)C1=S.O
Reaction energy: 0.00 eV
Barrier: 1.54 eV

Reactant: CSC1=C(C)O[C@@H](C)[C@]1(O)S
Product: CS[C@H]1C(C)=[O+][C@@H](C)[C@]1(O)[S-]
Reaction energy: 1.46 eV
Barrier: 1.93 eV

Reactant: CSC1=C(C)O[C@@H](C)[C@]1(O)S
Product: CCO/C(C)=C(/SC)C(O)=S
Reaction energy: 0.56 eV
Barrier: 3.18 eV